Easiest reactions found, calculated (electronic energies, gas phase; products apart; from a machine-learned potential)

reaction, barrier, reaction energy (kcal/mol)
C=C[C@H](C)[C@]1(C)N=CN1 -> C=CC(C)/C(C)=N\C=N | 24.2 ± 0.6 | -9.1 ± 0.6
C=C[C@H](C)[C@]1(C)N=CN1 -> C=CC(C)/C(C)=N/C=N | 24.6 ± 0.6 | -10.2 ± 0.6
C=C[C@H](C)[C@]1(C)N=CN1 -> C#N.C=CC(C)C(C)=N | 52.0 ± 2.1 | -1.6 ± 0.6
C=C[C@H](C)[C@]1(C)N=CN1 -> C=CC=C.CC1=NCN1 | 57.9 ± 0.7 | +22.8 ± 0.6
C=C[C@H](C)[C@]1(C)N=CN1 -> C=CC(C)C(=C)NC=N | 77.2 ± 0.6 | -11.6 ± 0.6